Loss of propene, calculated barrier and reaction energy (electronic energies, gas phase; products apart; closed-shell steps only; machine-learned potential)

(barrier, reaction energy; kJ/mol)
CCCC(N)(CC)C(C)=C=N | C=CC.CC/C(N)=C(\C)C=N | 253 ± 3 | 22 ± 3
C=C(C)C(C)(N)CS | C/C(N)=C\S.C=CC | 415 ± 2 | 83 ± 2
CNC(=C=O)C(C)C | C=CC.CNC#CO | 280 ± 2 | 228 ± 2
C=CC[C@@H]1CC[C@H](c2cccs2)CC1 | C1=CCC(c2cccs2)CC1.C=CC | 271 ± 4 | 92 ± 4
C=C(C)[Si](C)(C)O | C=CC.C=[Si](C)O | 373 ± 2 | 230 ± 2
C=CC[C@@H]1CC[C@@H](CCO)CC1 | C=CC.OCCC1CC=CCC1 | 295 ± 3 | 94 ± 2
CC(C)OC(C)CCCS | C=CC.CC(O)CCCS | 291 ± 3 | 74 ± 3
CCCN(C(C)=C=O)C(C)C | C=CC.CCCNC(C)=C=O | 309 ± 3 | 90 ± 3
C=C(C)O/C(=C\C)OCC | C=CC.C=CC(=O)OCC | 265 ± 2 | -30 ± 2
C/C=C/C(C)(O)NCC | C=CC.CC/N=C(\C)O | 383 ± 3 | 37 ± 3
C=CCC1CCCCC1 | C1=CCCCC1.C=CC | 268 ± 2 | 94 ± 2
C=C(C)[Si](C)(C)O | C=CC.C[Si](C)=O | 263 ± 2 | 174 ± 2